Isomers, calculated energies in eV (electronic energies, gas phase; best shapes found; ±0.03 eV)

isomer,energy
CP(C)[C@H]1C(=O)N[C@@H](F)C1(F)F,0.00
CP(C)[C@H]1C(=O)N[C@H]1C(F)(F)F,0.55
CP(C)NC(C=C=O)C(F)(F)F,1.06

isomer,energy
C=C(C)[C@]1(C)[C@H](CCl)N1C,0.00
C=C1CCCC1(C)N(C)Cl,0.01
C=CC(C)(C(=C)C)N(C)Cl,0.83

isomer,energy
C[Si](C)(C)C1CNC1=O,0.00
C[Si](C)(C)C1CN=C1O,0.71
C[Si](C)(C)C1=C(O)NC1,1.21

isomer,energy
CC[C@H](F)C[C@@H](C)O,0.00
CC[C@H](F)[C@H](O)CC,0.05
CC[C@H](F)[C@@H](C)CO,0.16

isomer,energy
CCC1(O)CNSCS1,0.00
CCC(O)(C=N)SCS,0.27
CCC(=O)CNSCS,0.34
CC/C(O)=C/NSCS,0.68

isomer,energy
C[C@H]1SCCC[C@@]1(C)F,0.00
C[C@H]1C[C@@H](C(C)(C)F)S1,0.62
C=CSC(C)C(C)(C)F,0.92